Calculated reactions, lowest barriers found (gas phase, electronic energies; products apart)

Reactions of CCC/C(F)=C\C=N

| product | barrier (kJ/mol) | reaction energy (kJ/mol) |
|---|---|---|
| CC/C=C(F)/C=C\N | 192 ± 2 | -3 ± 2 |
| CC/C=C(F)\C=C/N | 199 ± 2 | 0 ± 2 |
| CCCC1(F)C=CN1 | 221 ± 2 | 74 ± 2 |
| C=C.C=C(F)CC=N | 266 ± 2 | 127 ± 2 |
| C[C@H]1C[C@]1(F)/C=C\N | 301 ± 9 | 49 ± 2 |
| CCC=C=CC=N.F | 321 ± 2 | 106 ± 2 |

---

Reactions of CC[C@](C)(Cl)C[C@H](C)OC

| product | barrier (kJ/mol) | reaction energy (kJ/mol) |
|---|---|---|
| C/C=C(/C)CC(C)OC.Cl | 195 ± 3 | 83 ± 3 |
| C/C=C(\C)CC(C)OC.Cl | 213 ± 3 | 84 ± 3 |
| C=CCC(C)(Cl)CC.CO | 298 ± 3 | 78 ± 3 |
| C.CC[C@](C)(Cl)[C@@H](C)C=O | 422 ± 9 | 7 ± 3 |
| C.CCC(C)(Cl)/C=C/OC | 471 ± 3 | 81 ± 3 |

---

Reactions of CCC/C=C(\C=S)N=O

| product | barrier (kJ/mol) | reaction energy (kJ/mol) |
|---|---|---|
| CC/C=C/C(=C\S)N=O | 96 ± 3 | -13 ± 3 |
| CC/C=C\C(=C/S)N=O | 100 ± 3 | -11 ± 3 |
| CCCC1ON=C1C=S | 131 ± 3 | -29 ± 3 |
| C[C@H]1C[C@H]1/C(C=S)=N\O | 180 ± 3 | -35 ± 3 |
| CCC1CC(N=O)=CS1 | 194 ± 3 | -91 ± 3 |
| C[C@H]1C[C@H]1/C(=C\S)N=O | 230 ± 3 | 15 ± 3 |
| C=C/C(=C\SCC)N=O | 246 ± 3 | 2 ± 3 |
| C=C.C=CC(C=S)N=O | 267 ± 3 | 148 ± 3 |